Calculated reactions, lowest barriers found (gas phase, electronic energies; products apart, ions in contact; ±0.5 kcal/mol)

{
 "reactant": "C=CSC(N)N",
 "reactions_kcal_mol": [
  {
   "product": "CC=S.N=CN",
   "barrier": 29,
   "reaction_energy": 8
  },
  {
   "product": "C=C[S-].NC=[NH2+]",
   "barrier": 31,
   "reaction_energy": 10,
   "type": "dissociation"
  }
 ]
}

{
 "reactant": "CC1OC(=O)P1C",
 "reactions_kcal_mol": [
  {
   "product": "C/C=P/C.O=C=O",
   "barrier": 38,
   "reaction_energy": -9,
   "type": "retro-[2+2] cycloaddition"
  },
  {
   "product": "C/C=P\\C.O=C=O",
   "barrier": 38,
   "reaction_energy": -8,
   "type": "retro-[2+2] cycloaddition"
  },
  {
   "product": "CC=O.CP=C=O",
   "barrier": 40,
   "reaction_energy": 24,
   "type": "retro-[2+2] cycloaddition"
  },
  {
   "product": "CC1OP1C.[C-]#[O+]",
   "barrier": 55,
   "reaction_energy": 13,
   "type": "loss of carbon monoxide"
  }
 ]
}

{
 "reactant": "C=C(C)CN(C=O)C[N+](=O)[O-]",
 "reactions_kcal_mol": [
  {
   "product": "CC12CON(CN(C=O)C1)O2",
   "barrier": 34,
   "reaction_energy": -5
  },
  {
   "product": "C=NCC(=C)C.O=CON=O",
   "barrier": 44,
   "reaction_energy": 29
  },
  {
   "product": "C=C(C)CN(C=O)CON=O",
   "barrier": 49,
   "reaction_energy": 0,
   "type": "[1,2] shift of a group"
  }
 ]
}